Lowest calculated barriers found (gas phase, no zero-point energy; reactants and products apart; closed-shell steps only; machine-learned potential)

From COC1(O)CC(=C=O)C1
  CO.O=C=C1CC(=O)C1   reaction energy +12 ± 1 kcal/mol   barrier 45 ± 1 kcal/mol
  C=C(C=O)CC(=O)OC   reaction energy -35 ± 1 kcal/mol   barrier 57 ± 1 kcal/mol
  COC(=O)CC(C)=C=O   reaction energy -31 ± 1 kcal/mol   barrier 58 ± 1 kcal/mol
  COC1=CC(=C=O)C1.O   reaction energy +21 ± 1 kcal/mol   barrier 72 ± 1 kcal/mol
  CO.O=C=C1C=C(O)C1   reaction energy +27 ± 1 kcal/mol   barrier 77 ± 1 kcal/mol

---

From C=C(N)/C=C\O
  C/C(N)=C\C=O   reaction energy -9 ± 1 kcal/mol   barrier 18 ± 1 kcal/mol
  C=C=CC=O.N   reaction energy +27 ± 1 kcal/mol   barrier 42 ± 1 kcal/mol
  NC1=CC(O)C1   reaction energy +13 ± 1 kcal/mol   barrier 53 ± 1 kcal/mol

---

From C=CC(=C)OC(F)(F)F
  FC(F)(F)OC1=CCC1   reaction energy +8 ± 1 kcal/mol   barrier 44 ± 1 kcal/mol
  C=C=CCF.O=C(F)F   reaction energy +27 ± 1 kcal/mol   barrier 70 ± 1 kcal/mol
  C#CC=C.OC(F)(F)F   reaction energy +28 ± 1 kcal/mol   barrier 73 ± 1 kcal/mol
  C=C=C=C.OC(F)(F)F   reaction energy +37 ± 1 kcal/mol   barrier 84 ± 1 kcal/mol
  C=CC(=O)CC(F)(F)F   reaction energy -12 ± 1 kcal/mol   barrier 89 ± 1 kcal/mol

---

From CC1=C(O)CC(NN)CO1
  C=C=C(O)CC(CO)NN   reaction energy +32 ± 1 kcal/mol   barrier 82 ± 1 kcal/mol

---

From NOCC1CCS1
  NO/C=C/CCS   reaction energy 0 ± 1 kcal/mol   barrier 56 ± 2 kcal/mol

---

From C=C(S)/C(N)=C\CO
  C=C1SC1(N)CCO   reaction energy +1 ± 1 kcal/mol   barrier 30 ± 1 kcal/mol
  CC(=S)/C(N)=C\CO   reaction energy -3 ± 1 kcal/mol   barrier 56 ± 1 kcal/mol
  C=C/C(N)=C(/S)CO   reaction energy -4 ± 1 kcal/mol   barrier 59 ± 1 kcal/mol

---

From NO[SiH2]/C(=C/CS)C(=O)S
  NO[SiH2]/C(=C/CS)C(O)=S   reaction energy 0 ± 1 kcal/mol   barrier 32 ± 1 kcal/mol
  N[SiH](O)/C(=C/CS)C(=O)S   reaction energy -77 ± 1 kcal/mol   barrier 50 ± 1 kcal/mol
  NO[SiH2]C1(CCS)SC1=O   reaction energy +3 ± 1 kcal/mol   barrier 55 ± 2 kcal/mol

---

From CC1OC1=C=O.N#CP1CCN1
  C[C@@H]1O[C@]1([C]O)N1CCP1C#N   reaction energy +2 ± 1 kcal/mol   barrier 30 ± 1 kcal/mol